Calculated reactions (gas phase, electronic energies; relative to the pair in contact)

C=CC(=O)CCN.C=[N+]([O-])[O-]

| product | barrier (kcal/mol) |
|---|---|
| NCC/C([O-])=C\CC[N+](=O)[O-] | 9.8 ± 0.8 |
| C=[N+]([O-])OC/C=C(\[O-])CCN | 15.0 ± 0.8 |
| C=C/C([O-])=C/CN.C[N+](=O)[O-] | 20.2 ± 0.8 |

O.[C-]#CC(C)=O

| product | barrier (kcal/mol) |
|---|---|
| CC([O-])=C=CO | 29.6 ± 0.2 |
| CC=O.[C-]#CO | 113.3 ± 2.0 |

N.[O-]C#CC1CCC1

| product | barrier (kcal/mol) |
|---|---|
| CC/C=C/C#C[O-].N | 54.8 ± 0.6 |
| N/C(O)=[C-]\C1CCC1 | 62.4 ± 0.6 |
| [CH2-]CC(C=C=O)CN | 76.8 ± 0.6 |